Computed reactions and their energies (gas phase, no zero-point energy; products apart; ±0.6 kcal/mol)

CC(C)C1(C([NH2:1])=[NH2+:2])[BH2-]C1 → CC(C)C1(C([NH3+:1])=[NH:2])[BH2-]C1 ([1,3] hydrogen shift): broken N2-H3; formed N1-H3; energy change 27.6 kcal/mol

C[CH:4]([C:2]1(C(N)=[NH2+])[BH2-:1][CH2:3]1)[CH3:5] → C[CH:4]=[CH2:5].NC(N)=[C:2]([BH2:1])[CH3:3] (loss of propene): broken B1-C3, C2-C4, C5-H6; formed C3-H6; energy change 13.6 kcal/mol